Computed activation energies (gas phase, no zero-point energy; relative to separate molecules; closed-shell steps only)

# C=C(CCS)C(S)CN

| product | barrier (kcal/mol) |
|---|---|
| C=C(C)C(S)CN.C=S | 42 ± 1 |
| C/C(=C\S)CCS.C=N | 50 ± 1 |
| C[C@]1(CCS)S[C@@H]1CN | 53 ± 1 |
| C=CC(=C)C(S)CN.S | 73 ± 1 |
| C=C(C=S)CCS.CN | 76 ± 1 |
| C=CC(S)CN.C=CS | 80 ± 2 |

# CC[C@H]1S[C@@H](C)O[C@H]1C

| product | barrier (kcal/mol) |
|---|---|
| C=CO[C@@H](C)[C@H](S)CC | 66 ± 1 |
| C=CS[C@H](CC)[C@H](C)O | 75 ± 1 |

# CC[C@H](C)[C@@](Br)(CC)CF

| product | barrier (kcal/mol) |
|---|---|
| Br.CC/C(C)=C(\CC)CF | 49 ± 1 |
| CC[C@@H](Br)[C@](C)(CC)CF | 60 ± 1 |
| C/C=C(/Br)C(C)CC.CF | 92 ± 2 |
| C.C/C=C/C(Br)(CC)CF | 96 ± 2 |
| C=CCC.CCC(Br)CF | 107 ± 1 |
| C=C.CC[C@H](C)[C@H](Br)CF | 110 ± 1 |

# CC/C=C(\CO)SC#CN

| product | barrier (kcal/mol) |
|---|---|
| CC/C=C1\COC(N)[C]S1 | 51 ± 1 |
| CC[C@H]1C(N)=C2S[C@@]21CO | 52 ± 1 |
| CC/C=C1\CO/C(=C/N)S1 | 53 ± 1 |
| CCCC1(SC#CN)CO1 | 68 ± 1 |
| C#CN.C/C=C\C(=S)CO | 71 ± 1 |
| CC/C=C\CO.N=C=C=S | 71 ± 1 |
| CC/C=C(\CO)S[C]C=N | 74 ± 1 |

# CN(O)C(O)C=C=S

| product | barrier (kcal/mol) |
|---|---|
| C[N+]1(O)C([S-])=CC1O | 13 ± 1 |
| CN1OC(S)=CC1O | 32 ± 1 |
| CN1OC(=S)CC1O | 55 ± 1 |

# C=CC/C=[O+]/COC

| product | barrier (kcal/mol) |
|---|---|
| [CH2+]/C=C\COCOC | 26 ± 1 |
| C=CC/C(C)=[O+]/CO | 90 ± 1 |

# O=CC1OO1.S=C[C@]12C[C@H]1S2

| product | barrier (kcal/mol) |
|---|---|
| O=CC=O.O=S1C2CC21C=S | 6 ± 1 |

# C=C(C)SC(Cl)=C=O

| product | barrier (kcal/mol) |
|---|---|
| CC1=[S+]C(Cl)=C([O-])C1 | 23 ± 1 |
| C[C@]12CC(=O)[C@@]1(Cl)S2 | 27 ± 1 |
| CC(=S)COC#CCl | 57 ± 1 |
| C#CC.O=CC(=S)Cl | 63 ± 1 |
| C=C=C.O=CC(=S)Cl | 64 ± 1 |